Isomers by computed energy, kJ/mol (gas phase, electronic energies; best shapes found)

| isomer | energy |
|---|---|
| C#CC1=NC(=C)ON1 | 0 |
| C#CC1=NOC2CN12 | 70 ± 2 |
| C#C[C-]1NOC2=[N+]1C2 | 342 ± 9 |